Isomers, calculated energies in kcal/mol (gas phase, no zero-point energy; best shapes found; ±0.6 kcal/mol)

O=C1CCC2CCN=C12 < O=C1C[C@H]2[C@@H]3CCN[C@@]132 < C=CC1CCNC1=C=O < C=CC(C=C)C(N)=C=O < C1#COC/C=C/CCN1
0.0, 27.3, 31.3, 42.7, 76.7

---

C[SiH2][C@H]1SCC(=O)[C@H]1C < CC[C@H]1SCC(=O)[Si@@H]1C < C/C=C/SCC(=O)[SiH2]C < C/C=C/S/C=C(/O)[SiH2]C < C=C(OC(C)C=S)[SiH2]C < C/[SiH]=C1/CSCC(C)O1 < CCC1O/C(=[SiH]\C)CS1
0.0, 2.1, 24.4, 30.8, 37.3, 41.1, 42.6

---

CC(=O)O[C@H]1C[C@H](F)[C@H]1S < CC(=O)S[C@H]1[C@@H](O)C[C@@H]1F < C[C@]1(O)O[C@H]2C[C@H](F)[C@H]2S1 < C=C(O)O[C@H]1C[C@H](F)[C@H]1S
0.0, 3.6, 5.8, 28.6

---

O=CN1[SiH2]CCC1Cl < O=C1N[C@H](Cl)C[C@H]1[SiH3] < OC1=N[C@H](Cl)C[C@H]1[SiH3] < O=C=NC(Cl)CC[SiH3]
0.0, 14.1, 27.4, 29.7